Computed reactions and their energies (electronic energies, gas phase; reactants and products apart; machine-learned potential)

OC1=C=COC=C1
  C#C/C(O)=C\C=O   ΔE -5.5 ± 0.3 kcal/mol  (ring opening)
  O=c1ccocc1   ΔE -45.4 ± 0.3 kcal/mol  ([1,3] hydrogen shift)
  C=COC=C=C=O   ΔE 0.5 ± 0.3 kcal/mol

* * *

C=C1NC1(C)N(C)C=O
  CN(C=O)C1(C)CC1=N   ΔE -3.0 ± 0.6 kcal/mol  ([1,3] shift of a group)
  C=C1N=C1C.CNC=O   ΔE 22.7 ± 0.6 kcal/mol
  C=C/N=C(/C)N(C)C=O   ΔE -21.8 ± 0.6 kcal/mol
  C=C/N=C(\C)N(C)C=O   ΔE -25.2 ± 0.6 kcal/mol
  C/N=C\OCC1=C(C)N1   ΔE 50.5 ± 0.6 kcal/mol  ([3,3] sigmatropic shift)

* * *

CC(=O)Nc1ccc(OS(C)(=O)=O)cc1
  C/C(O)=N\c1ccc(OS(C)(=O)=O)cc1   ΔE 10.2 ± 1.1 kcal/mol  ([1,3] hydrogen shift)
  C=S(=O)(O)Oc1ccc(NC(C)=O)cc1   ΔE 48.6 ± 1.1 kcal/mol  ([1,3] hydrogen shift)
  C.CS(=O)(=O)Oc1ccc(N=C=O)cc1   ΔE 15.5 ± 1.1 kcal/mol  (loss of methane)

* * *

C#CC(=C)SN.NCC1=CNO1
  NC[C@]12CC(SN)=C=C[C@H]1NO2   ΔE -29.7 ± 0.9 kcal/mol  ([4+2] cycloaddition)

* * *

CC1=CC(C)=C(N)CO1
  C=C(N)/C(C)=C\C(C)=O   ΔE 2.6 ± 0.6 kcal/mol  (ring opening)
  CC1=CC(C)OC=C1N   ΔE 4.9 ± 0.6 kcal/mol  ([1,5] hydrogen shift)
  C=C1C=C(C)C(N)CO1   ΔE 5.4 ± 0.6 kcal/mol  ([1,5] hydrogen shift)
  CC1=C[C@]2(C)O[C@@H]2[C@@H]1N   ΔE 13.4 ± 0.6 kcal/mol
  C=C=C/C(C)=C(/N)CO   ΔE 30.9 ± 0.6 kcal/mol

* * *

C=C1CC1(O)F
  C=C(C)C(=O)F   ΔE -48.5 ± 0.4 kcal/mol
  C=C1CC1=O.F   ΔE 15.2 ± 0.4 kcal/mol  (loss of hydrogen fluoride)
  C=C1C=C1O.F   ΔE 27.4 ± 0.4 kcal/mol  (loss of hydrogen fluoride)
  OC1=C(CF)C1   ΔE 15.7 ± 0.4 kcal/mol  ([1,3] shift of a group)